Computed reactions, easiest found (gas phase, electronic energies; products apart; machine-learned potential, ±0.03 eV)

reaction, barrier, reaction energy (eV)
COP(=O)(O)OCCC(C)=O>>C=CC(C)=O.COP(=O)(O)O,1.63,0.57
COP(=O)(O)OCCC(C)=O>>CC(=O)CCOP1(O)(O)CO1,2.77,1.80
COP(=O)(O)OCCC(C)=O>>COP(=O)(O)OC/C=C(\C)O,2.85,0.46
COP(=O)(O)OCCC(C)=O>>COP1(=O)OCC(C(C)O)O1,2.98,0.31
COP(=O)(O)OCCC(C)=O>>CCOP(=O)(OC)OC(C)=O,2.99,-0.17